Computed reactions, easiest found (electronic energies, gas phase; products apart, ions in contact; closed-shell steps only)

CCC1(N)C=CCC1=O
* C=C.NC1=CCCC1=O, barrier 2.28 ± 0.03 eV   energy change +0.72 ± 0.03 eV
* CC.NC1=CC=CC1=O, barrier 2.96 ± 0.09 eV   energy change +0.84 ± 0.03 eV
* CC/C(N)=C\C=C/C=O, barrier 3.02 ± 0.03 eV   energy change +0.51 ± 0.03 eV
* CCC1(N)C=CC=C1O, barrier 3.26 ± 0.03 eV   energy change +0.41 ± 0.03 eV
* CCC(=N)/C=C\C[C]O, barrier 3.54 ± 0.03 eV   energy change +2.74 ± 0.03 eV

* * *

O=C1C=C2CC1CO2
* O=C1C[C@H]2C[C@@H]1C2=O, barrier 0.99 ± 0.09 eV   energy change -2.56 ± 0.01 eV
* OC1=C[C@]23C[C@]12CO3, barrier 2.87 ± 0.02 eV   energy change +0.84 ± 0.01 eV
* O=C1C#CCC1CO, barrier 3.06 ± 0.01 eV   energy change +0.49 ± 0.01 eV
* OC1=C=C2CC1CO2, barrier 3.16 ± 0.01 eV   energy change +1.47 ± 0.02 eV

* * *

NCC(=O)C1CCNC1
* C1=CNCC1.NCC=O, barrier 2.50 ± 0.03 eV   energy change +1.10 ± 0.03 eV
* NC/C([O-])=C1/CC[NH2+]C1, barrier 2.76 ± 0.03 eV   energy change +1.61 ± 0.03 eV
* N/C=C(/O)C1CCNC1, barrier 2.90 ± 0.03 eV   energy change +0.50 ± 0.03 eV
* C=CNC/C=C(\O)CN, barrier 2.92 ± 0.03 eV   energy change +0.84 ± 0.03 eV
* NC/C(O)=C1\CCNC1, barrier 3.19 ± 0.03 eV   energy change +0.34 ± 0.03 eV
* C1=CCNC1.NCC=O, barrier 3.34 ± 0.03 eV   energy change +1.29 ± 0.03 eV
* C=NCC(C)C(=O)CN, barrier 4.50 ± 0.03 eV   energy change +0.41 ± 0.03 eV

* * *

O=CC1=C(F)NC1
* C=C(C=O)C(=N)F, barrier 1.17 ± 0.02 eV   energy change -0.99 ± 0.02 eV
* O/C=C1\[CH-][NH+]=C1F, barrier 2.71 ± 0.02 eV   energy change +2.00 ± 0.02 eV
* O=C[C@]12CN1[C@H]2F, barrier 3.16 ± 0.02 eV   energy change +0.82 ± 0.02 eV
* O/C=C1\CN=C1F, barrier 3.25 ± 0.02 eV   energy change +0.04 ± 0.02 eV

* * *

NC=C1C=CC(=[NH2+])C=C1
* N=CC1=C[CH+]C(N)=CC1, barrier 2.66 ± 0.03 eV   energy change +2.29 ± 0.03 eV
* N=C1C=CC(C=[NH2+])=CC1, barrier 3.74 ± 0.03 eV   energy change +1.85 ± 0.03 eV

* * *

COC[O+](C)COCCCO
* C=O.CCOC[O+](C)COC, barrier 4.37 ± 0.02 eV   energy change +0.61 ± 0.02 eV

* * *

C[C@]1(Br)CO[C@H]1O
* CC(Br)(C=O)CO, barrier 1.91 ± 0.02 eV   energy change -0.54 ± 0.02 eV
* CC(Br)COC=O, barrier 3.48 ± 0.02 eV   energy change -0.95 ± 0.02 eV

* * *

CC1N=C(O)C=C1O
* CC1=NC(O)=CC1O, barrier 1.63 ± 0.02 eV   energy change +0.54 ± 0.02 eV
* CC1NC(=O)C=C1O, barrier 1.76 ± 0.02 eV   energy change -0.49 ± 0.02 eV
* CC1(O)C=NC(O)=C1, barrier 2.13 ± 0.02 eV   energy change +0.67 ± 0.02 eV
* CC1N=C(O)CC1=O, barrier 2.90 ± 0.02 eV   energy change -0.29 ± 0.02 eV
* Cn1cc(O)cc1O, barrier 3.04 ± 0.02 eV   energy change +0.52 ± 0.02 eV
* CC/N=C(/O)C=C=O, barrier 3.64 ± 0.02 eV   energy change +0.63 ± 0.02 eV
* CC1NC(O)=CC1=O, barrier 4.30 ± 0.02 eV   energy change -0.21 ± 0.02 eV